Computed reactions, easiest found (gas phase, no zero-point energy; products apart; machine-learned potential, ±3 kJ/mol)

reactant: NC1=N[C@H](Br)BN[C@@]1(N)F
product: F.N=C1NBC(Br)N=C1N
barrier: 160 kJ/mol
reaction energy: 30 kJ/mol

reactant: NC1=N[C@H](Br)BN[C@@]1(N)F
product: F.NC1=NBC(Br)N=C1N
barrier: 166 kJ/mol
reaction energy: 92 kJ/mol

reactant: NC1=N[C@H](Br)BN[C@@]1(N)F
product: N=C1N[C@H](Br)BN[C@@]1(N)F
barrier: 197 kJ/mol
reaction energy: 5 kJ/mol

reactant: NC1=N[C@H](Br)BN[C@@]1(N)F
product: NC1=N[C@H](Br)[BH-]=N[C@@]1([NH3+])F
barrier: 225 kJ/mol
reaction energy: 155 kJ/mol

reactant: NC1=N[C@H](Br)BN[C@@]1(N)F
product: F.N=C1NBC(Br)NC1=N
barrier: 286 kJ/mol
reaction energy: 32 kJ/mol